Lowest calculated barriers found (gas phase, electronic energies; machine-learned potential, ±0.5 kcal/mol)

**CC(=O)/N=C(\N)F**
- C/C(O)=N/C(=N)F: barrier 8.2 kcal/mol, reaction energy 5.3 kcal/mol  ([1,5] hydrogen shift)